Computed reactions and barriers (gas phase, no zero-point energy; relative to the pair in contact; products in contact; from a machine-learned potential, ±0.8 kcal/mol)

FC(F)(F)c1ccc(/[CH:1]=C/[CH2:2][Cl:3])cc1.[O-]N=[O:4] → O=N[O:4][CH:1](C=[CH2:2])c1ccc(C(F)(F)F)cc1.[Cl-:3] (exchange): broken C2–Cl3; formed C1–O4; barrier 25.5 kcal/mol, ΔE = -3.9 kcal/mol

COC(=O)/C=C/[CH2:1][Cl:2].[O-]N=[O:3] → COC(=O)/C=C/[CH2:1][O:3]N=O.[Cl-:2] (substitution at carbon): broken C1–Cl2; formed C1–O3; barrier 12.9 kcal/mol, ΔE = -7.0 kcal/mol

COC(=O)/C=C/[CH2:1]Cl.O=N[O-:2] → CO/C([O-])=C\C=[CH:1]/Cl.O=N[OH:2] (hydrogen transfer between molecules): broken C1–H3; formed H3–O2; barrier 16.8 kcal/mol, ΔE = 15.3 kcal/mol

COC(=O)/[CH:1]=C/[CH2:2][Cl:3].[O-]N=[O:4] → COC(=O)[CH:1](C=[CH2:2])[O:4]N=O.[Cl-:3] (exchange): broken C2–Cl3; formed C1–O4; barrier 25.1 kcal/mol, ΔE = -1.0 kcal/mol

C[O:2][C:1](=O)/C=C/CCl.[O-][N:4]=[O:3] → C[O:2][N:4]=O.O=[C:1](/C=C/CCl)[O-:3] (exchange): broken C1–O2, O3–N4; formed C1–O3, O2–N4; barrier 43.7 kcal/mol, ΔE = 5.3 kcal/mol

C[Si:1](C)(/C=C/CCl)[CH3:2].O=[N+:3]=[O:4] → C[Si:1](C)(/C=C/CCl)[O:4][N+:3](=O)[CH3:2] (two become one): broken Si1–C2; formed Si1–O4, C2–N3; barrier 12.9 kcal/mol, ΔE = -76.7 kcal/mol

C=CC/[CH:1]=C/[CH2:2]Cl.O=[N+:3]=[O:4] → C=CC[CH:1](/C=[CH:2]/Cl)[N+:3](=O)[OH:4] (addition): broken C2–H5; formed C1–N3, H5–O4; barrier 5.7 kcal/mol, ΔE = -30.7 kcal/mol

OB(O)/[CH:1]=[CH:2]/CCl.[OH+]=[CH2:3] → OB(O)[CH:1]([CH2:2]CCl)[CH:3]=[OH+] (addition): broken C3–H4; formed C1–C3, C2–H4; barrier 7.4 kcal/mol, ΔE = -31.1 kcal/mol

C=[OH+:2].OB(/C=C/CCl)[OH:1] → C=[O:2].OB(/C=C/CCl)[OH2+:1] (hydrogen transfer between molecules): broken O2–H3; formed O1–H3; barrier 10.9 kcal/mol, ΔE = 1.4 kcal/mol

C=[OH+:3].F[C:1](F)(c1ccc(/C=C/CCl)cc1)[F:2] → C=[O:3].F[C+:1](F)c1ccc(/C=C/CCl)cc1.[FH:2] (loss of hydrogen fluoride): broken C1–F2, O3–H4; formed F2–H4; barrier 5.7 kcal/mol, ΔE = -5.0 kcal/mol

C[C+:3](C)C.ClC/C=C\[CH:1]1CC[CH2:2]1 → C[C:3](C)(C)[CH2:2]CC[CH+:1]/C=C\CCl (two become one): broken C1–C2; formed C2–C3; barrier 11.2 kcal/mol, ΔE = -21.6 kcal/mol

C[C+:3](C)C.OB(O)/[CH:1]=C/[CH2:2]Cl → C[C:3](C)(C)[CH:2](Cl)[CH+][CH2:1]B(O)O (addition): broken C2–H4; formed C1–H4, C2–C3; barrier 43.7 kcal/mol, ΔE = -9.3 kcal/mol